Isomers by computed energy, kJ/mol (gas phase, electronic energies; best shapes found; from a machine-learned potential)

CCC(O[SiH2]F)/C(S)=C/Cl < CC[C@H]1O[SiH2][C@@H](Cl)[C@]1(F)S < C/C=C/[C@@](F)(S)[C@H](Cl)[SiH2]O < CCC(O[SiH2]CCl)C(F)=S
0, 146 ± 3, 162 ± 3, 188 ± 3

---

C=C(C)/N=C(C)/C=N/C < C=C(C)/N=C(\C)C1CN1 < C=C(N=C(C)C)C1CN1 < CC1=N[C@](C)([C@H]2CN2)C1 < C=C(C)N1C[C@H]1[C@@H]1CN1
0, 48 ± 3, 52 ± 3, 63 ± 3, 143 ± 3

---

C=C1OCc2ncc(C)nc21 < C#Cc1nc(C)cnc1CO < CC1=C=[N+]=C2COC(C)=C2[N-]1
0, 110 ± 3, 272 ± 9

---

CC1(C)O[SiH2]CCC1(O)F < CC(C)O[SiH2]CCC(=O)F < CC[SiH2]OC(C)(C)C(=O)F < C=C(C)C(O)(F)CC[SiH2]O
0, 9 ± 3, 18 ± 3, 43 ± 3

---

NC/C(=N\O)C1CC(=O)C1 < NC/C(=C\C=C/C=O)NO < NC[C@@]1(NO)[C@H]2C(=O)C[C@H]21
0, 41 ± 3, 85 ± 3

---

Clc1ccc(C(Cl)Cl)cc1 < Cl/C=C1/C=CC(Cl)=CC1Cl < ClC(Cl)C1=C[C@H]2[C@H]3[C@@H]1[C@]32Cl
0, 106 ± 3, 307 ± 3